Computed reactions, easiest found (gas phase, no zero-point energy; products apart; ±3 kJ/mol)

reaction, barrier, reaction energy (kJ/mol)
C/C=N\C(F)/N=C/Cl>>C=C/N=C/F.N=CCl  204  73
C/C=N\C(F)/N=C/Cl>>CC/N=C/F.N#CCl  224  61
C=NC(C)(CC=O)OC>>C=COC/N=C(/C)OC  174  31
C=NC(C)(CC=O)OC>>C/N=C(\C)CC=O.C=O  189  46
C=NC(C)(CC=O)OC>>C=NC(C)(/C=C/O)OC  291  39
CCC(Cl)(CC)C(C)Cl>>C/C=C(\CC)C(C)Cl.Cl  212  80
CCC(Cl)(CC)C(C)Cl>>CCC(CC)=C(C)Cl.Cl  221  79
CCC(Cl)(CC)C(C)Cl>>C=CC(Cl)(CC)CC.Cl  236  90
CCC(Cl)(CC)C(C)Cl>>CC[C@@](C)(CCl)[C@H](C)Cl  280  10
CCC(Cl)(CC)C(C)Cl>>CCC(Cl)(CC)CCCl  335  9
CCC(Cl)(CC)C(C)Cl>>C=CCl.CCC(Cl)CC  480  116